[1,4] shift of a group, calculated (gas phase, electronic energies; closed-shell steps only; machine-learned potential)

reaction energy, barrier in kcal/mol
COC(=O)CC(=O)CC=[N+]=[N-] | C=C/N=N\C(=O)CC(=O)OC | 10.8 ± 0.8 | 55.6 ± 2.1
[N-]=[N+]=NC(=O)CC(=O)CC=O | O=C=N/N=N\CC(=O)CC=O | 19.3 ± 0.8 | 71.8 ± 0.8
CC(C)(C)CC(=O)CC(=O)N=[N+]=[N-] | CC(C)(C)CC(=O)C/N=N\N=C=O | 18.4 ± 0.9 | 72.8 ± 0.9
[N-]=[N+]=NC(=O)CC(=O)CC(N)=O | NC(=O)CC(=O)C/N=N\N=C=O | 18.9 ± 0.8 | 74.9 ± 1.0
C=NC(=C)OP(C)C | C=N[C-](CC)/[O+]=P/C | 29.1 ± 2.1 | 73.0 ± 0.6
COCC(=O)CC(=O)N=[N+]=[N-] | COCC(=O)C/N=N\N=C=O | 19.2 ± 0.8 | 73.6 ± 0.9